[1,4] hydrogen shift, calculated barrier and reaction energy (gas phase, no zero-point energy; closed-shell steps only)

(barrier, reaction energy; eV)
COC=C=C(C)C(C)C → C=[O+][CH-]/C=C(/C)C(C)C: 2.00 ± 0.02, 1.30 ± 0.09
O=C(Cl)N=C=CS → O=C(Cl)[NH+]=C=C[S-]: 1.90 ± 0.03, 0.91 ± 0.02
C=C(NS)/C(O)=C/Cl → CC(=[NH+]/S)/C([O-])=C/Cl: 1.97 ± 0.02, 1.29 ± 0.02
CN1C=C(N)C(O)(O)C1=S → C[NH+]1C=C(N)C([O-])(O)C1=S: 2.43 ± 0.03, 2.22 ± 0.03
CC(=O)/[NH+]=C/OCB(O)O → CC(=[OH+])N[C]OCB(O)O: 1.62 ± 0.03, 1.52 ± 0.03
C=NCN(O)C(=C)C=N → C=NC/[N+]([O-])=C(/C)C=N: 1.34 ± 0.03, -0.23 ± 0.03